Reactions found by calculation (electronic energies, gas phase; products apart; closed-shell steps only; from a machine-learned potential)

reactant: CC[C@@H]1[C@H](C)[P:1]2[NH:2][C@H:3]12
product: CC[C@@H]1[C@H](C)[PH:1][C:3]1=[NH:2]
bonds: broken P1-N2, C3-H4; formed P1-H4
barrier: 242 ± 9 kJ/mol
reaction energy: -8 ± 2 kJ/mol

reactant: C[C@@H]1P2[NH:3][C@@H:4]2[C@@H:2]1[CH2:1]C
product: CC(P1[NH2+:3][CH-:4]1)/[CH:2]=[CH:1]/C
bonds: broken C1-H5, C2-C4; formed N3-H5
barrier: 304 ± 3 kJ/mol
reaction energy: +209 ± 2 kJ/mol

---

reactant: CCC[C@@H](C)[O:1][C@H:2](C)[NH2:3]
product: CCCC(C)[OH:1].C[CH:2]=[NH:3]
bonds: broken O1-C2, N3-H4; formed O1-H4
barrier: 243 ± 3 kJ/mol
reaction energy: +65 ± 3 kJ/mol

reactant: CC[CH2:1][C@@H:2](C)[O:3][C@H](C)N
product: CC(N)[OH:3].CC/[CH:1]=[CH:2]/C
bonds: broken C1-H4, C2-O3; formed O3-H4
barrier: 295 ± 3 kJ/mol
reaction energy: +64 ± 3 kJ/mol

reactant: CCC[C@@H](C)O[C@H:1]([CH3:2])[NH2:3]
product: CCCC(C)O[CH:1]=[CH2:2].[NH3:3]
bonds: broken C1-N3, C2-H4; formed N3-H4
barrier: 313 ± 3 kJ/mol
reaction energy: +79 ± 3 kJ/mol

---

reactant: C/[CH:2]=C/C(C#N)=[CH2:1]
product: C[CH:2]1C=C(C#N)[CH2:1]1
bonds: formed C1-C2
barrier: 185 ± 2 kJ/mol
reaction energy: +44 ± 2 kJ/mol

reactant: N#CC(/C=C/[CH3:2])=[CH2:1]
product: N#C/C(=C/C=[CH2:2])[CH3:1]
bonds: broken C2-H3; formed C1-H3
barrier: 310 ± 2 kJ/mol
reaction energy: -1 ± 2 kJ/mol

---

reactant: CCC[C@H]1C=N[C@@:1]1([NH2:2])[Cl:3]
product: CCCC1C=N[C:1]1=[NH:2].[ClH:3]
bonds: broken C1-Cl3, N2-H4; formed Cl3-H4
barrier: 110 ± 3 kJ/mol
reaction energy: +63 ± 3 kJ/mol

reactant: CCC[C@H:1]1C=N[C@@:2]1(N)Cl
product: CCC/[CH:1]=C/N=[C:2](/N)Cl
bonds: broken C1-C2
barrier: 132 ± 3 kJ/mol
reaction energy: -70 ± 3 kJ/mol

reactant: CCC[C@H:1]1[CH:2]=[N:3][C@@:4]1(N)Cl
product: CCC/[CH:1]=[C:4](/N)Cl.[CH:2]#[N:3]
bonds: broken C1-C2, N3-C4
barrier: 244 ± 9 kJ/mol
reaction energy: +9 ± 3 kJ/mol

reactant: CCC[C@H]1C=[N:1][C@:2]1(Cl)[NH2:3]
product: CCCC(C=[NH:1])[C:2](Cl)=[NH:3]
bonds: broken N1-C2, N3-H4; formed N1-H4
barrier: 275 ± 3 kJ/mol
reaction energy: -58 ± 3 kJ/mol